Isomers, calculated energies in kcal/mol (gas phase, no zero-point energy; best shapes found; from a machine-learned potential)

isomer,energy
CO[SiH]1OCCNC1=O,0.0
CO[SiH]1OCCN=C1O,8.0 ± 0.6
C=CO[SiH](OC)C(N)=O,8.2 ± 0.6
CCNC(=O)[Si](=O)OC,9.2 ± 0.6
C=CO[SiH](OC)C(=N)O,19.9 ± 0.7

---

isomer,energy
CCC1CN=C(CF)P1,0.0
CC1CCN=C(CF)P1,0.4 ± 0.6
C/C=C/C/N=C(\P)CF,24.5 ± 0.6
C/C=C/CN/C(P)=C/F,28.8 ± 0.6

---

isomer,energy
N#COC(=N)C#CN=S,0.0
[S-]N=C=C=C1NN=C=[O+]1,31.4 ± 2.1
N=[N+]1[C]O[C-]1C#CN=S,79.8 ± 2.1
S=NC#CC12NN1[C]O2,95.0 ± 2.1

---

isomer,energy
COC(O)(CCC(C)=O)S(C)(=O)=O,0.0
C=C(O)CCC(O)(OC)S(C)(=O)=O,13.3 ± 0.9
C=S(=O)(O)C(O)(CCC(C)=O)OC,45.9 ± 0.9

---

isomer,energy
CO[C@@H]1CC[C@@](C)(O)O1,0.0
COC(O)CCC(C)=O,3.6 ± 0.4
C=C(O)CCC(O)OC,15.6 ± 0.4

---

isomer,energy
O=C1C=CNC1(O)S,0.0
N=CCC(=O)C(=O)S,4.0 ± 0.6
N=C/C=C(/O)C(=O)S,9.6 ± 0.6
O=C1CC=[NH+]C1(O)[S-],21.5 ± 0.6
O[C@]1(S)N2C=C[C@]21O,64.7 ± 0.6
O[C@@]1(S)N2C=C[C@]21O,67.0 ± 0.6

---

isomer,energy
C/C=C/CC=C=NN,0.0
C=C1C[C]N(N)C1C,6.1 ± 0.6
C[C@@H]1[C@H]2C[C@H]2[C]N1N,10.7 ± 0.6
C[C@@H]1[C@@H]2C[C@@H]2[C]N1N,11.9 ± 0.6
C#CN(N)C(C)C=C,19.7 ± 0.6

---

isomer,energy
BC1C=CO/C1=C/C=O,0.0
O=C=C[BH2-]C1=[O+]CC=C1,6.7 ± 0.6
[BH3-]C1C=CO/C1=C/C#[O+],13.0 ± 0.6

---

isomer,energy
NC1(F)OCCNO1,0.0
NC1(OF)NCCO1,46.2 ± 0.6
N=C(NCCO)OF,52.9 ± 0.6

---

isomer,energy
C#CB1CC=C(F)S1,0.0
C#CB1SC1(F)C=C,26.7 ± 0.6
C#C[B-]12CC3[S+]1C32F,44.6 ± 0.6